Lowest calculated barriers found (gas phase, electronic energies; reactants and products apart; closed-shell steps only; from a machine-learned potential)

From C=CC=C.Cc1ccc([SiH2]Cl)cc1

| product | barrier (kcal/mol) | reaction energy (kcal/mol) | kind |
|---|---|---|---|
| C[C@]12C=CC([SiH2]Cl)=C[C@H]1CC=CC2 | 39.5 ± 1.0 | -9.3 ± 0.9 | [4+2] cycloaddition |

---

From CC1N=C(O)CC(F)=C1F

| product | barrier (kcal/mol) | reaction energy (kcal/mol) | kind |
|---|---|---|---|
| CC1NC(=O)CC(F)=C1F | 34.8 ± 0.7 | -8.3 ± 0.7 | [1,3] hydrogen shift |
| CC1=N[C@]2(O)C[C@]2(F)[C@@H]1F | 74.8 ± 0.7 | +24.9 ± 0.7 |  |
| C=C/C(F)=C(/F)CC(=N)O | 77.7 ± 0.7 | +16.1 ± 0.7 |  |
| C/C(F)=C(/F)C(C)N=C=O | 86.5 ± 0.7 | +4.0 ± 0.7 |  |
| CC1N=C(O)C=C=C1F.F | 93.6 ± 0.7 | +53.2 ± 0.7 | loss of hydrogen fluoride |

---

From Cl[SiH2]c1ccccc1.O=CO

| product | barrier (kcal/mol) | reaction energy (kcal/mol) | kind |
|---|---|---|---|
| OCO[SiH](Cl)c1ccccc1 | 36.2 ± 0.8 | -32.1 ± 0.8 | addition |
| C=O.O[SiH](Cl)c1ccccc1 | 42.5 ± 0.8 | -17.9 ± 0.8 |  |
| O=CO[SiH2]C1(Cl)C=CC=CC1 | 48.5 ± 0.8 | +21.7 ± 0.8 |  |
| O=COC1C=CC([SiH2]Cl)=CC1 | 52.3 ± 0.8 | +17.8 ± 0.8 | addition |
| O=COC1C=C([SiH2]Cl)C=CC1 | 54.2 ± 0.8 | +18.5 ± 0.8 | addition |
| O[C@H]1O[C@@H]2C=C[C@@]1([SiH2]Cl)C=C2 | 54.9 ± 0.8 | +38.3 ± 0.8 | [4+2] cycloaddition |
| O=C(O)C1C=CCC([SiH2]Cl)=C1 | 59.0 ± 0.8 | +6.3 ± 0.8 | addition |
| OCOC1C=CC=C/C1=[SiH]\Cl | 72.5 ± 0.8 | +63.0 ± 0.8 | addition |

---

From Cl[SiH2]C1CCC1.c1cc[nH]c1

| product | barrier (kcal/mol) | reaction energy (kcal/mol) | kind |
|---|---|---|---|
| Cl[Si@H](C1CCC1)[C@H]1C=CCN1 | 38.3 ± 0.8 | -2.5 ± 0.8 | addition |
| Cl[SiH2][C@@H]1C[C@H]([C@H]2C=CCN2)C1 | 73.5 ± 0.8 | +3.8 ± 0.8 | addition |
| Cl[SiH2][C@H]1CC[C@H]1[C@H]1CC=CN1 | 96.5 ± 0.8 | -0.9 ± 0.8 | addition |

---

From CNC.FC(F)(F)c1ccc([SiH2]Cl)cc1

| product | barrier (kcal/mol) | reaction energy (kcal/mol) | kind |
|---|---|---|---|
| CN(C)[SiH](Cl)c1ccc(C(F)(F)F)cc1.[H][H] | 28.5 ± 1.1 | -14.5 ± 1.1 |  |

---

From C=CO.O[SiH2]Cl

| product | barrier (kcal/mol) | reaction energy (kcal/mol) | kind |
|---|---|---|---|
| O[SiH2]CC(O)Cl | 31.4 ± 0.4 | +4.7 ± 0.4 |  |
| C=CO[SiH](O)Cl.[H][H] | 34.6 ± 0.4 | -23.0 ± 0.4 |  |
| OC(O)C[SiH2]Cl | 36.6 ± 0.4 | +3.2 ± 0.4 |  |
| OCC[SiH](O)Cl | 39.8 ± 0.4 | -32.3 ± 0.4 | addition |
| OCCO[SiH2]Cl | 59.1 ± 0.4 | -10.9 ± 0.4 | addition |

---

From CSC1(O)ONCN1N

| product | barrier (kcal/mol) | reaction energy (kcal/mol) | kind |
|---|---|---|---|
| CS.NN1CNOC1=O | 28.3 ± 0.7 | -5.4 ± 0.6 | loss of methanethiol |
| CSC(=O)N(N)CNO | 36.2 ± 0.6 | -15.5 ± 0.6 |  |
| C=NOC(O)(NN)SC | 61.6 ± 0.6 | +2.2 ± 0.6 |  |

---

From C#C[SiH2]Cl.O=[O+][O-]

| product | barrier (kcal/mol) | reaction energy (kcal/mol) | kind |
|---|---|---|---|
| Cl[SiH2]C1=COOO1 | 6.5 ± 0.5 | -57.7 ± 0.5 | [3+2] cycloaddition |
| C#C[SiH](Cl)OOO | 16.0 ± 0.5 | -79.2 ± 0.5 | addition |

---

From Cl[SiH2]C1CO1.O=[N+]([O-])O

| product | barrier (kcal/mol) | reaction energy (kcal/mol) | kind |
|---|---|---|---|
| O=[NH+][O-].O[Si@H](Cl)[C@@H]1CO1 | 38.7 ± 0.7 | -61.5 ± 0.6 |  |

---

From C[BH-](C#CF)/[NH+]=c1\sscc1C

| product | barrier (kcal/mol) | reaction energy (kcal/mol) | kind |
|---|---|---|---|
| C[BH-]1C(=C\F)/[N+]1=c1/sscc1C | 56.0 ± 0.8 | +2.1 ± 0.8 |  |

---

From CCSC(=N)/C=C(/C)[SiH3]

| product | barrier (kcal/mol) | reaction energy (kcal/mol) | kind |
|---|---|---|---|
| CCSC1=CC(C)[SiH2]N1 | 31.6 ± 0.6 | -26.4 ± 0.6 |  |
| CCSC1C=C(C)[SiH2]N1 | 58.8 ± 0.6 | -26.8 ± 0.6 |  |
| C/C([SiH3])=C/C#N.CCS | 60.9 ± 0.6 | +12.0 ± 0.6 |  |
| CCSC(N)=C=C(C)[SiH3] | 70.0 ± 0.6 | +19.6 ± 0.6 | [1,3] hydrogen shift |

---

From C#N.N#CC[SiH2]Cl

| product | barrier (kcal/mol) | reaction energy (kcal/mol) | kind |
|---|---|---|---|
| C=C=N/C=N\[SiH2]Cl | 35.7 ± 0.5 | +8.6 ± 0.5 |  |
| N=CN=C=C[SiH2]Cl | 40.7 ± 0.5 | +12.4 ± 0.5 | addition |
| C=N[SiH](Cl)CC#N | 49.2 ± 0.5 | -26.4 ± 0.5 | addition |
| C=NN=C=C[SiH2]Cl | 61.8 ± 0.5 | +37.3 ± 0.5 | addition |